Easiest reactions found, calculated (gas phase, electronic energies; reactants and products apart; closed-shell steps only)

Reactions of C=C(SC)/C(Cl)=C/C

| product | reaction energy (eV) | barrier (eV) |
|---|---|---|
| CSC1=C(Cl)C(C)C1 | +0.21 ± 0.02 | 1.70 ± 0.02 |
| C=C=C(Cl)CC.C=S | +1.88 ± 0.02 | 2.45 ± 0.02 |
| CC(C)/C(Cl)=C1/CS1 | +0.24 ± 0.02 | 3.16 ± 0.09 |
| C=C/C(Cl)=C(\C)SC | +0.04 ± 0.02 | 3.20 ± 0.02 |
| C=C/C(Cl)=C(/C)SC | +0.02 ± 0.02 | 3.60 ± 0.02 |


Reactions of CCC(N)(Cl)Cl.S=C1N=CCN1

| product | reaction energy (eV) | barrier (eV) |
|---|---|---|
| CCC(Cl)(Cl)NC1CNC(=S)N1 | -1.07 ± 0.04 | 1.38 ± 0.04 |
| CCC(Cl)(Cl)NC1(S)N=CCN1 | +0.15 ± 0.04 | 1.55 ± 0.04 |
| CCC(Cl)(Cl)NC1CNC(S)=N1 | -0.41 ± 0.04 | 2.07 ± 0.04 |
| CCC(Cl)(Cl)NC1([S-])NCC=[NH+]1 | +0.88 ± 0.04 | 2.23 ± 0.04 |


Reactions of C=C=C(F)C1COCO1

| product | reaction energy (eV) | barrier (eV) |
|---|---|---|
| C1=COCO1.CC#CF | +1.66 ± 0.03 | 2.72 ± 0.03 |
| C=C1OCC=C1F.C=O | -0.29 ± 0.03 | 2.84 ± 0.03 |
| C#C/C(F)=C/COCO | +0.30 ± 0.03 | 3.17 ± 0.03 |
| C=C=C=C1COCO1.F | +0.60 ± 0.03 | 3.32 ± 0.03 |
| C=C=C(F)C(=C)OCO | +0.11 ± 0.03 | 3.73 ± 0.03 |
| C=C=C(F)C(C)OC=O | -0.86 ± 0.03 | 3.83 ± 0.09 |
| C=C=C(F)C(C=O)OC | +0.28 ± 0.03 | 3.84 ± 0.09 |